Hydrogen transfer between molecules, calculated (gas phase, no zero-point energy; relative to separate molecules; products in contact; from a machine-learned potential)

barrier, reaction energy in kcal/mol
FCCC#CS.N=C1C[C@@H]2C[C@H]12 → FCCC#C[S-].[NH2+]=C1C[C@@H]2C[C@H]12: -2.2 ± 0.8, -4.2 ± 0.8
O=CCS.[CH2-][S+](C)C → C[S+](C)C.[O-]/C=C/S: 8.6 ± 0.6, -8.1 ± 0.6
Cc1c[nH]c(=O)nn1.N=C1N=CCP1 → Cc1c[nH]c(=O)[nH+]n1.[NH-]C1=PCC=N1: 19.3 ± 2.2, 1.4 ± 2.2
CSC(=O)COC(C)=O.O=[O+][O-] → C=[S+]C(=O)COC(C)=O.[O-]OO: 24.4 ± 2.2, 14.8 ± 2.2
CSC(=O)CO.O=[O+][O-] → C=[S+]C(=O)CO.[O-]OO: 26.1 ± 2.1, 14.6 ± 2.1
Cc1n[nH]oc1=O.NP[C@@H]1N[C@H]1O → CC1N=[NH+]OC1=O.N[P-][C@@H]1N[C@H]1O: 43.3 ± 2.3, 36.8 ± 2.2